Computed reactions, easiest found (gas phase, electronic energies; reactants and products apart; closed-shell steps only)

**C=C(Br)/C=C\Br.CSC(N)Cl**

| product | reaction energy (kcal/mol) | barrier (kcal/mol) | kind |
|---|---|---|---|
| CSC(Cl)NC/C(Br)=C\CBr | -19.5 ± 0.8 | 33.4 ± 0.8 | addition |
| C=C(Br)C(CBr)[S+]([CH2-])C(N)Cl | 26.4 ± 0.8 | 45.1 ± 0.9 | addition |
| [CH2-][S+](C(N)Cl)C(C)(Br)/C=C\Br | 30.6 ± 0.8 | 46.9 ± 2.2 | addition |


**COC(C)C(=O)CF**

| product | reaction energy (kcal/mol) | barrier (kcal/mol) | kind |
|---|---|---|---|
| COC(C)/C(O)=C\F | 8.4 ± 0.6 | 69.5 ± 0.6 | [1,3] hydrogen shift |
| CO/C(C)=C(/O)CF | 7.2 ± 0.6 | 72.7 ± 0.6 | [1,3] hydrogen shift |
| C.CC(=O)C(=O)CF | -2.4 ± 0.6 | 86.7 ± 2.1 | loss of methane |
| CC1OCCC1=O.F | -12.2 ± 0.6 | 87.5 ± 2.1 | loss of hydrogen fluoride |


**CNC(C)(C)CN(C)C**

| product | reaction energy (kcal/mol) | barrier (kcal/mol) | kind |
|---|---|---|---|
| CN(C)C.CN=C(C)C | 13.5 ± 0.6 | 74.1 ± 2.1 |  |
| C.CN/C(C)=C/N(C)C | 13.2 ± 0.6 | 96.0 ± 0.7 | loss of methane |
| C.C/N=C(\C)CN(C)C | 10.2 ± 0.6 | 98.5 ± 0.6 | loss of methane |


**C/N=C(/CN)SSC#CO**

| product | reaction energy (kcal/mol) | barrier (kcal/mol) | kind |
|---|---|---|---|
| C/N=C(\S)CN.O=C=C=S | 12.7 ± 2.1 | 38.5 ± 0.7 |  |
| C/N=C(/CN)S[S+]=C=C[O-] | 1.0 ± 0.7 | 56.6 ± 0.7 | [1,2] hydrogen shift |
| CN/C(=C/N)SSC#CO | 0.9 ± 0.7 | 62.9 ± 0.7 | [1,3] hydrogen shift |


**C[C@@H](CCl)C[C@@H](C)N**

| product | reaction energy (kcal/mol) | barrier (kcal/mol) | kind |
|---|---|---|---|
| C=C(C)CC(C)N.Cl | 18.2 ± 0.6 | 59.8 ± 0.6 | loss of hydrogen chloride |
| C.CC(CCl)CC=N | 16.5 ± 0.6 | 87.5 ± 2.1 | loss of methane |


**CC1CCSP1OC#CN=S**

| product | reaction energy (kcal/mol) | barrier (kcal/mol) | kind |
|---|---|---|---|
| CC1=PSCC1.O=C=CN=S | -2.9 ± 2.1 | 22.2 ± 2.1 |  |
| [S-][N+]#C[C@@H]1C[C@H]2CCSP2O1 | -52.8 ± 2.1 | 23.8 ± 2.1 |  |


**C#C/N=C(\C#CC)C=C**

| product | reaction energy (kcal/mol) | barrier (kcal/mol) | kind |
|---|---|---|---|
| C=CC1=C=C(C)C=C=N1 | -1.4 ± 2.1 | 23.8 ± 0.6 | ring closure (ring of 6) |


**C[C@@]1(Br)NO[C@@]1(C)O**

| product | reaction energy (kcal/mol) | barrier (kcal/mol) | kind |
|---|---|---|---|
| CC(=O)C(C)(Br)NO | -14.1 ± 0.6 | 38.6 ± 0.6 |  |
| CC(=N)Br.CC(=O)O | -51.2 ± 0.6 | 49.1 ± 2.1 | retro-[2+2] cycloaddition |
| C=C(O)C(C)(Br)NO | -1.4 ± 0.6 | 55.4 ± 0.6 |  |
| C=C1ONC1(C)Br.O | 21.8 ± 0.6 | 72.0 ± 0.6 | loss of water |
| CC(=O)ONC(C)Br | -25.4 ± 0.6 | 80.8 ± 0.6 |  |


**CC1=C(N)N(C)CC1**

| product | reaction energy (kcal/mol) | barrier (kcal/mol) | kind |
|---|---|---|---|
| CC1=C([NH-])[NH+](C)CC1 | 33.0 ± 0.6 | 55.2 ± 0.6 | [1,3] hydrogen shift |
| C=CC(C)/C(N)=N/C | 4.1 ± 0.6 | 81.9 ± 0.6 |  |


**COC(C)C(O)=S**

| product | reaction energy (kcal/mol) | barrier (kcal/mol) | kind |
|---|---|---|---|
| COC(C)C(=O)S | -3.9 ± 0.5 | 28.7 ± 0.5 | [1,3] hydrogen shift |
| C/C=C(\O)S.C=O | 23.9 ± 0.5 | 55.2 ± 0.5 | loss of formaldehyde |
| C/C=C(/O)S.C=O | 24.9 ± 0.5 | 57.5 ± 0.5 | loss of formaldehyde |
| CO/C(C)=C(\O)S | 12.5 ± 0.5 | 63.7 ± 0.5 | [1,3] hydrogen shift |
| COC(=S)C(C)O | -3.2 ± 0.5 | 70.1 ± 0.5 |  |
| C[CH-][OH+]C.O=C=S | 77.5 ± 0.5 | 71.6 ± 0.5 |  |
| C=CC(O)=S.CO | 16.1 ± 0.5 | 76.5 ± 0.5 | loss of methanol |
| CO[C@@H]1C[C@@]1(O)S | 27.7 ± 0.5 | 80.8 ± 0.5 |  |


**CC#CN(CO)CO**

| product | reaction energy (kcal/mol) | barrier (kcal/mol) | kind |
|---|---|---|---|
| C=O.CC=C=NCO | 10.6 ± 0.6 | 40.5 ± 0.6 | loss of formaldehyde |
| C=O.CC#CNCO | 21.2 ± 0.6 | 50.2 ± 0.6 | loss of formaldehyde |
| C/C=C/N(C=O)CO | -40.3 ± 0.6 | 65.5 ± 0.6 |  |


**C#C/C(=C(\C)CC)N(C)N**

| product | reaction energy (kcal/mol) | barrier (kcal/mol) | kind |
|---|---|---|---|
| C=C=C(C(=C)CC)N(C)N | 1.0 ± 0.7 | 47.1 ± 0.7 | [1,5] hydrogen shift |
| C=C=C(N(C)N)C1(C)CC1 | 7.5 ± 0.7 | 80.7 ± 0.7 |  |
| C#C[C-](C(C)CC)[N+](C)=N | 7.2 ± 0.7 | 81.6 ± 2.1 | [1,4] hydrogen shift |
| CCC(C)C1=C=CNN1C | -1.6 ± 0.7 | 88.7 ± 0.7 |  |